Calculated reaction path (electronic energies, gas phase; ±0.8 kcal/mol)

O=C(O)Cc1ccc(CCO)[nH]1 → O=C(O)CC1=NC(CCO)C=C1 ([1,5] hydrogen shift)

23
reactant, positions in Å
C -0.10 2.01 0.82
C 0.85 1.93 -0.24
C 1.14 0.60 -0.43
N 0.41 -0.12 0.48
C -0.36 0.73 1.24
C 2.01 -0.09 -1.43
C 1.21 -0.70 -2.57
O 0.27 -1.66 -2.11
C -1.28 0.23 2.31
C -2.43 -0.58 1.75
O -3.59 -0.32 1.84
O -1.98 -1.69 1.11
H -0.54 2.90 1.23
H 1.28 2.75 -0.79
H 0.37 -1.12 0.53
H 2.59 -0.88 -0.94
H 2.71 0.63 -1.84
H 1.87 -1.24 -3.25
H 0.71 0.08 -3.14
H -0.45 -1.19 -1.69
H -1.71 1.08 2.84
H -0.75 -0.40 3.02
H -2.76 -2.15 0.79

23
transition state, 49.4 kcal/mol above the reactant
C -0.12 1.88 0.80
C 0.97 1.84 -0.06
C 1.32 0.49 -0.24
N 0.38 -0.32 0.53
C -0.43 0.57 1.16
C 2.07 -0.16 -1.35
C 1.13 -0.60 -2.47
O 0.31 -1.68 -2.08
C -1.47 0.10 2.13
C -2.65 -0.50 1.41
O -3.70 0.05 1.22
O -2.39 -1.75 0.98
H -0.62 2.76 1.17
H 1.48 2.68 -0.51
H 1.58 -0.08 0.88
H 2.61 -1.04 -1.00
H 2.80 0.55 -1.74
H 1.70 -0.94 -3.33
H 0.52 0.26 -2.78
H 0.00 -1.52 -1.18
H -1.84 0.94 2.71
H -1.04 -0.65 2.79
H -3.17 -2.05 0.50

23
product, 14.1 kcal/mol relative to the reactant
C -0.08 1.80 0.66
C 1.12 1.78 0.07
C 1.68 0.40 0.21
N 0.67 -0.36 0.94
C -0.30 0.45 1.18
C 2.02 -0.29 -1.13
C 0.79 -0.67 -1.94
O 0.18 -1.86 -1.49
C -1.56 0.00 1.87
C -2.61 -0.23 0.82
O -3.39 0.60 0.42
O -2.54 -1.47 0.32
H -0.77 2.62 0.75
H 1.62 2.59 -0.43
H 2.59 0.42 0.82
H 2.59 -1.20 -0.93
H 2.66 0.38 -1.70
H 1.08 -0.85 -2.97
H 0.08 0.16 -1.94
H 0.05 -1.77 -0.54
H -1.92 0.77 2.55
H -1.36 -0.92 2.41
H -3.16 -1.53 -0.41

Changing bonds at start, saddle and product (Å; atoms numbered as listed): N4–H15 1.00, 1.28, 2.07; C3–H15 2.11, 1.28, 1.09


C/C=C(/CCl)CC(=O)CO → CCC1(CCl)CC(=O)CO1

21
reactant, positions in Å
C -0.50 -0.15 -2.37
C 0.09 0.81 -1.39
C 0.72 0.52 -0.24
C 1.25 1.63 0.62
Cl 3.04 1.69 0.56
C 0.97 -0.87 0.29
C 0.05 -1.28 1.44
O 0.48 -1.81 2.43
C -1.45 -1.03 1.27
O -1.76 0.34 1.38
H -0.40 -1.19 -2.07
H -1.57 0.06 -2.50
H -0.03 -0.03 -3.34
H 0.01 1.86 -1.65
H 0.98 1.49 1.66
H 0.90 2.60 0.28
H 1.99 -0.95 0.66
H 0.83 -1.61 -0.49
H -1.79 -1.45 0.32
H -1.96 -1.54 2.09
H -1.47 0.77 0.57

21
transition state, 51.8 kcal/mol above the reactant
C -0.33 -0.13 -2.37
C -0.19 0.84 -1.22
C 0.52 0.51 -0.04
C 1.05 1.62 0.82
Cl 2.69 2.03 0.20
C 0.92 -0.87 0.32
C -0.04 -1.56 1.32
O 0.29 -2.52 1.95
C -1.41 -0.89 1.39
O -1.27 0.43 1.01
H -0.64 -1.12 -2.04
H -1.10 0.23 -3.06
H 0.59 -0.23 -2.93
H -0.15 1.89 -1.48
H 1.16 1.32 1.85
H 0.44 2.51 0.74
H 1.91 -0.87 0.78
H 0.97 -1.52 -0.55
H -2.07 -1.46 0.72
H -1.80 -1.01 2.41
H -1.15 0.68 -0.31

21
product, -14.4 kcal/mol relative to the reactant
C -0.90 -0.45 -1.87
C -0.26 0.79 -1.24
C 0.19 0.58 0.20
C 0.65 1.88 0.83
Cl 2.13 2.51 0.06
C 1.21 -0.54 0.36
C 0.40 -1.72 0.84
O 0.73 -2.88 0.85
C -0.94 -1.19 1.30
O -0.94 0.20 1.02
H -1.80 -0.74 -1.33
H -1.18 -0.24 -2.90
H -0.21 -1.30 -1.88
H 0.60 1.11 -1.82
H 0.88 1.72 1.88
H -0.12 2.65 0.74
H 1.94 -0.30 1.13
H 1.76 -0.78 -0.55
H -1.75 -1.70 0.78
H -1.05 -1.35 2.38
H -0.98 1.61 -1.25

Bond lengths, start to saddle to product (Å; atoms in order): O10–H21 0.96, 1.35, 2.67; C2–H21 2.50, 1.33, 1.09; C3–O10 2.97, 2.08, 1.45


Cc1ccc(-c2ccc(N)cc2)[nH]1 → CC1=NC(c2ccc(N)cc2)C=C1 ([1,5] hydrogen shift)

25
reactant, positions in Å
C -0.22 0.84 -2.10
C 0.28 0.12 -3.23
C 0.83 -1.05 -2.77
N 0.70 -1.05 -1.40
C 0.05 0.09 -0.98
C 1.47 -2.19 -3.49
C -0.22 0.34 0.43
C 0.59 -0.17 1.45
C 0.33 0.08 2.78
C -0.76 0.87 3.15
N -1.07 1.09 4.50
C -1.58 1.39 2.14
C -1.31 1.13 0.81
H -0.68 1.81 -2.11
H 0.24 0.42 -4.26
H 0.94 -1.82 -0.80
H 2.46 -2.41 -3.10
H 0.87 -3.10 -3.42
H 1.57 -1.94 -4.54
H 1.47 -0.75 1.19
H 0.97 -0.32 3.55
H -0.28 1.02 5.12
H -1.59 1.93 4.67
H -2.44 1.99 2.41
H -1.97 1.52 0.05

25
transition state, 49.3 kcal/mol above the reactant
C -0.50 0.54 -2.13
C 0.21 -0.02 -3.18
C 0.99 -1.06 -2.67
N 0.84 -1.18 -1.33
C -0.14 -0.17 -0.97
C 1.82 -2.05 -3.43
C -0.32 0.22 0.45
C 0.57 -0.23 1.43
C 0.40 0.13 2.76
C -0.67 0.95 3.14
N -0.88 1.26 4.49
C -1.55 1.40 2.16
C -1.38 1.03 0.83
H -1.18 1.37 -2.18
H 0.16 0.28 -4.22
H -0.41 -1.40 -1.10
H 2.76 -2.22 -2.92
H 1.30 -3.00 -3.52
H 2.03 -1.68 -4.43
H 1.40 -0.85 1.14
H 1.09 -0.22 3.50
H -0.04 1.23 5.05
H -1.38 2.12 4.64
H -2.39 2.03 2.44
H -2.09 1.38 0.10

25
product, 17.1 kcal/mol relative to the reactant
C -0.91 0.07 -2.08
C 0.03 -0.21 -2.99
C 0.88 -1.26 -2.41
N 0.51 -1.62 -1.23
C -0.68 -0.83 -0.90
C 2.05 -1.87 -3.10
C -0.56 -0.11 0.43
C 0.52 -0.33 1.29
C 0.60 0.33 2.51
C -0.38 1.23 2.90
N -0.33 1.85 4.15
C -1.46 1.46 2.04
C -1.54 0.80 0.82
H -1.70 0.80 -2.15
H 0.17 0.24 -3.96
H -1.51 -1.54 -0.83
H 2.52 -2.61 -2.46
H 1.75 -2.33 -4.03
H 2.79 -1.09 -3.35
H 1.28 -1.04 1.00
H 1.44 0.13 3.17
H 0.60 1.92 4.54
H -0.80 2.74 4.19
H -2.24 2.15 2.33
H -2.39 0.99 0.18

Bond lengths, start to saddle to product (Å; atoms in order): N4–H16 1.00, 1.29, 2.06; C5–H16 2.11, 1.27, 1.10